Calculated relative energies of isomers, kJ/mol (gas phase, electronic energies; best shapes found; machine-learned potential, ±1.7 kJ/mol)

C#CCC1=CC=CCO1  0
C#CCC(=O)/C=C\C=C  5
C#CCC/C=C\C=C=O  22
C#CC/C(O)=C/C1C=C1  193

---

CCC(C)(Cl)C(=O)S  0
CC(C)(CCl)C(O)=S  12
CCC(C)(Cl)C(O)=S  20

---

CC(C)(O)/C=C/Cl  0
CC1(C)OC1CCl  34
CC1(C)[C@@H](O)[C@@H]1Cl  41
CC(C)[C@@H]1O[C@H]1Cl  48

---

CCC1CC=C(C)OC1=O  0
CCC1=C(O)OC(C)=CC1  76
C=CC(C)OC(=O)/C=C/C  79
CCC(C=O)/C=C\C(C)=O  88
CCC(=C=O)CCC(C)=O  91

---

C=C[C@@H]1CCC(=O)[C@@H]1CC  0
C/C=C1\OC(C)C=C1CC  21
CCC1=C(CC)OCC=C1  46
C=C/C=C(/CC)C(=O)CC  47
C=C[C@@H]1[C@H](C)C(=O)[C@@H]1CC  71
CC[C@@]12CC=C[C@]1(CC)O2  72

---

CC1=CCC(=C=O)C1Cl  0
C=CC(C)C(Cl)=C=C=O  132
C/C=C\CC(=O)C#CCl  165
C[C@@H]1[C@@H]2COC#C[C@]12Cl  378